Computed activation energies (gas phase, electronic energies; relative to separate molecules; closed-shell steps only; machine-learned potential)

product, barrier (kJ/mol)

From OC[C@H]1S[C@@H]2O[C@H]12
O=C1CSC1CO	168 ± 2
OC/C=C/OC=S	200 ± 9
OC[C@H]1O[C@H]1C=S	308 ± 9
C=C1S[C@@H]2O[C@H]12.O	318 ± 2

* * *

From C=C(O)C(C)(C)C(C)=O
CC1(O)CC(=O)C1(C)C	162 ± 2
CC(=O)C(C)(C)C(C)=O	243 ± 2
C=C=O.CC(C)=C(C)O	266 ± 2
C=C(O)C(C)(C)C(=C)O	282 ± 2
C#CC(C)(C)C(C)=O.O	345 ± 2
C=C=O.CC(=O)C(C)C	376 ± 2

* * *

From C/C=N\S.CC1=C(CO)N1
CCN(S)C1(CO)N=C1C	66 ± 3
C=CN(S)[C@]1(CO)N[C@H]1C	95 ± 3

* * *

From O=C1[C@H](Cl)C[C@](O)(S)[C@]12CN2
O.O=C1[C@H](Cl)CC(=S)[C@]12CN2	159 ± 3

* * *

From CC#C/C(=C\Cl)OCC1=CN1
CC#CC(=O)C(Cl)CC1=CN1	168 ± 9
CC#C/C(=C\Cl)OCC1=NC1	334 ± 9
CC#C/C(=C\Cl)OCC1C=N1	373 ± 9

* * *

From C1ON2CN12.C=C(S)C=C=O
C/C(S)=C\C(=O)C1N2CON12	209 ± 3
O=C/C=C(/S)CC1ON2CN12	247 ± 3

* * *

From CCC/C(CC)=C1/NBC1N
BN/C(C=N)=C(\CC)CCC	248 ± 3

* * *

From B1OCOCS1.C1=C(C2CN2)S1
B1OCOCS[C@H]2S[C@@]12[C@H]1CN1	64 ± 4

* * *

From CS[C@](C)(O)[C@](C)(N)Br
CSC(C)(O)C(C)=[NH2+].[Br-]	79 ± 3
Br.CSC(C)(O)C(C)=N	164 ± 3
CS[C@@](C)(Br)[C@@](C)(N)O	198 ± 3
CC(=O)C(C)(N)Br.CS	206 ± 3
C=C(O)C(C)(N)Br.CS	276 ± 3
C=C(SC)C(C)(N)Br.O	300 ± 3

* * *

From CC(C)C(N)/C=C/N
CC(C)/C=C/C=N.N	271 ± 2
CC(C)C(N)CC=N	285 ± 2
CC(C)C(N)/[C-]=C/[NH3+]	308 ± 2
CC(C)=C/C=C/N.N	321 ± 2
CC(C)[C@H]1N[C@@H]1CN	352 ± 9
CCC.N=C/C=C/N	415 ± 2

* * *

From C=N[C@](C)(N)[C@H](N)S
C=N[C@](C)(N)[C@H]([NH3+])[S-]	128 ± 2
C/N=C(\C)N.NC=S	159 ± 2
C/N=C(/C)N.NC=S	174 ± 2
C[C@]1(N)NCN[C@@H]1S	240 ± 2
C=N.CC(=N)C(N)S	270 ± 2

* * *

From C[C@H](O)[C@H](N)C1(N)CC1
C[C@H](O)[C@H](N)[C@@]1([NH3+])[CH-]C1	334 ± 3
CCC(=N)[C@@H](N)[C@H](C)O	366 ± 3